Calculated start, saddle point and product (electronic energies, gas phase; ±0.6 kcal/mol)

C/C(Br)=C(/N)OCCBr → C=CBr.CC(Br)C(N)=O

Start (Å)
C 0.90 -1.71 1.82
C -0.42 -1.11 1.50
Br -1.81 -1.48 2.74
C -0.72 -0.36 0.43
N -1.89 0.32 0.18
O 0.23 -0.22 -0.55
C 0.66 1.12 -0.80
C 0.90 1.28 -2.28
Br -0.77 1.24 -3.28
H 1.62 -1.44 1.05
H 1.26 -1.36 2.78
H 0.84 -2.80 1.86
H -2.64 0.09 0.81
H -2.17 0.28 -0.80
H -0.09 1.83 -0.45
H 1.60 1.29 -0.27
H 1.37 2.23 -2.50
H 1.50 0.46 -2.67

Saddle point (Å), 40.1 kcal/mol above the start
C 1.20 -1.55 0.85
C -0.15 -0.90 0.76
Br -1.61 -2.07 1.19
C -0.32 0.48 0.99
N -1.51 1.02 1.38
O 0.62 1.25 0.62
C 0.66 1.31 -1.34
C 0.10 0.10 -1.79
Br -1.67 0.20 -2.54
H 1.96 -0.83 0.57
H 1.39 -1.90 1.86
H 1.26 -2.41 0.18
H -2.33 0.44 1.44
H -1.64 1.99 1.17
H 0.09 2.22 -1.37
H 1.74 1.41 -1.33
H 0.72 -0.57 -2.37
H -0.13 -0.54 -0.71

Product (Å), -11.1 kcal/mol from the start
C 0.69 -1.37 1.26
C -0.65 -0.83 0.82
Br -2.08 -1.95 1.55
C -0.79 0.65 1.14
N -1.91 1.08 1.74
O 0.12 1.39 0.81
C 1.69 0.92 -2.08
C 1.03 0.34 -3.07
Br -0.83 -0.00 -3.00
H 1.48 -0.77 0.81
H 0.79 -1.32 2.34
H 0.80 -2.41 0.95
H -2.64 0.45 2.00
H -2.00 2.07 1.91
H 1.21 1.23 -1.17
H 2.75 1.09 -2.20
H 1.47 0.01 -4.00
H -0.77 -0.93 -0.26

Changing bonds at start, saddle and product (Å; atoms numbered as listed): O6–C7 1.43, 1.97, 3.33; C8–H18 1.08, 1.28, 3.57; C2–H18 4.85, 1.51, 1.09


CC(C)C(O)=C=C1NS1 → CC(C)C(O)=C=C=[NH+][S-] (ring opening)

Start (Å)
C 0.32 -1.72 -1.35
C -0.00 -0.30 -0.91
C -1.22 0.25 -1.66
C -0.22 -0.22 0.58
O -1.23 -0.98 1.11
C 0.50 0.54 1.37
C 1.28 1.30 2.06
N 1.43 2.63 2.53
S 2.75 1.44 2.99
H 1.18 -2.12 -0.81
H 0.55 -1.74 -2.42
H -0.52 -2.40 -1.19
H 0.85 0.34 -1.12
H -1.43 1.28 -1.37
H -2.11 -0.35 -1.47
H -1.03 0.22 -2.74
H -1.64 -1.47 0.40
H 0.84 2.74 3.36

Saddle point (Å), 19.1 kcal/mol above the start
C 0.32 -1.80 -1.13
C -0.01 -0.35 -0.75
C -1.05 0.24 -1.71
C -0.50 -0.25 0.67
O -1.46 -1.09 1.07
C -0.02 0.67 1.52
C 0.79 1.54 1.92
N 1.44 2.56 2.38
S 3.05 1.79 2.07
H 1.02 -2.24 -0.42
H 0.77 -1.82 -2.12
H -0.57 -2.43 -1.17
H 0.90 0.24 -0.80
H -1.25 1.29 -1.47
H -1.99 -0.30 -1.66
H -0.68 0.19 -2.73
H -1.67 -1.70 0.36
H 1.23 2.90 3.31

Product (Å), 0.1 kcal/mol from the start
C 0.19 -1.92 -1.00
C -0.02 -0.42 -0.84
C -0.98 0.12 -1.90
C -0.51 -0.09 0.54
O -1.70 -0.60 0.94
C 0.18 0.68 1.38
C 0.92 1.42 2.06
N 1.70 2.18 2.73
S 3.19 2.82 2.20
H 0.88 -2.31 -0.25
H 0.61 -2.14 -1.99
H -0.75 -2.47 -0.92
H 0.94 0.09 -0.95
H -1.12 1.19 -1.80
H -1.96 -0.36 -1.84
H -0.59 -0.09 -2.90
H -2.07 -1.13 0.23
H 1.41 2.44 3.66

Bond lengths, start to saddle to product (Å; atoms in order): C7–S9 1.74, 2.29, 2.68


Cc1ncc(O)cc1F → CC1=NCC(=O)C=C1F (hydrogen shift)

Start (Å)
C -2.44 0.30 -0.43
C -0.97 0.11 -0.22
N -0.12 0.52 -1.16
C 1.19 0.35 -0.98
C 1.73 -0.25 0.15
O 3.07 -0.43 0.34
C 0.87 -0.69 1.15
C -0.47 -0.50 0.93
F -1.35 -0.91 1.87
H -2.60 0.80 -1.38
H -2.87 0.91 0.37
H -2.96 -0.65 -0.43
H 1.84 0.70 -1.78
H 3.54 -0.07 -0.42
H 1.24 -1.16 2.04

Saddle point (Å), 72.9 kcal/mol above the start
C -2.31 0.00 -0.23
C -0.83 0.09 -0.01
N -0.37 0.57 1.11
C 1.01 0.58 1.26
C 1.88 -0.05 0.31
O 2.95 -0.44 0.89
C 1.41 -0.35 -0.99
C 0.05 -0.31 -1.08
F -0.53 -0.70 -2.21
H -2.62 -1.03 -0.41
H -2.61 0.58 -1.10
H -2.82 0.38 0.65
H 1.40 1.49 1.71
H 2.07 -0.09 1.92
H 2.04 -0.73 -1.79

Product (Å), 15.3 kcal/mol from the start
C -2.27 0.08 -0.25
C -0.80 0.08 0.01
N -0.34 0.47 1.14
C 1.09 0.48 1.36
C 2.02 -0.11 0.32
O 3.21 -0.24 0.54
C 1.42 -0.49 -0.96
C 0.09 -0.40 -1.06
F -0.53 -0.75 -2.19
H -2.62 -0.92 -0.51
H -2.50 0.74 -1.09
H -2.78 0.42 0.64
H 1.39 1.52 1.51
H 1.29 -0.02 2.31
H 2.04 -0.86 -1.76

Bond lengths, start to saddle to product (Å; atoms in order): O6–H14 0.96, 1.39, 2.62; C4–H14 2.45, 1.43, 1.09